Substituent effects on [R]C(=C)C with hydrogen bromide (addition), calculated (gas phase, electronic energies; relative to separate molecules; lowest routes found; from a machine-learned potential, ±0.5 kcal/mol)

R = fluoromethyl: Br.C=C(C)CF → CC(CF)CBr

R,barrier / kcal/mol,reaction energy / kcal/mol
carbamoyl,35,-20
2-hydroxyethyl,37,-19
H,37,-21
methoxymethyl,37,-21
fluoromethyl,39,-21
methoxycarbonyl,39,-19
methylsulfonyl,39,-20
acetamido,40,-20
mercapto,41,-19
bromo,43,-22
cyano,44,-18
hydroxy,45,-17
fluoro,46,-19